Isomers by computed energy, kcal/mol (electronic energies, gas phase; best shapes found; ±0.6 kcal/mol)

| isomer | energy |
|---|---|
| CN(C)[C@H]1CCC[C@@H](O)C1 | 0 |
| C[C@H]1CCC[C@H](N(C)C)O1 | 5 |
| C=CCCCC(O)N(C)C | 21 |
| C=COC(CCC)N(C)C | 25 |

---

| isomer | energy |
|---|---|
| C=C(OC)[SiH2]C(=O)S | 0 |
| C=C(OC)[SiH2]C(O)=S | 1 |
| C=C(OC)/[SiH]=C(/O)S | 33 |

---

| isomer | energy |
|---|---|
| CC/C(=C/N)OC=S | 0 |
| CCC1=CNSCO1 | 7 |
| C/C=C(\C=N)OCS | 13 |
| CCC([C]N)OC=S | 30 |

---

| isomer | energy |
|---|---|
| CC1=C2[C@H](C)[C@@H]2[SiH2]O1 | 0 |
| CCC(=C=[SiH2])C(C)=O | 26 |
| CC(=O)C1=C([SiH3])C1C | 27 |
| CC1=C([SiH3])C/1=C(\C)O | 44 |
| C/C(O)=C1/C(=[SiH2])C1C | 47 |

---

| isomer | energy |
|---|---|
| C=C1NCC(C)N1C | 0 |
| C=CCN/C(C)=N/C | 8 |
| C=NC(=C)N(C)CC | 21 |
| C=C1[N-]CC(C)[NH+]1C | 39 |

---

| isomer | energy |
|---|---|
| C#C[C@H](C(=C)N)[Si@@H](Cl)C=O | 0 |
| C#C[C@]1(Cl)[SiH2]C(=O)C[C@@H]1N | 22 |
| C#C[C@]1(Cl)[SiH2][C@@H](O)CC1=N | 31 |
| C#CC/C(N)=C(/Cl)[SiH2]C=O | 34 |
| C#C[C@]1(Cl)[SiH2][C@H](O)NC1=C | 36 |
| C#CC(Cl)([SiH2]C=O)C(=C)N | 42 |
| C#CC(Cl)(/[SiH]=C/O)C(=C)N | 69 |

---

| isomer | energy |
|---|---|
| O=C1CCOCC1Br | 0 |
| OC1(Br)C=COCC1 | 4 |
| OC1=C(Br)COCC1 | 6 |
| OC1=CCOCC1Br | 8 |
| C=CC(=O)C(Br)CO | 8 |
| C=C(Br)C(=O)CCO | 10 |

---

| isomer | energy |
|---|---|
| CN(C=N)B(O)O | 0 |
| CN(O)B(O)C=N | 84 |
| CN1OC(N)B1O | 97 |

---

| isomer | energy |
|---|---|
| CS/C(C)=C/[SiH3] | 0 |
| CS/C(C)=C\[SiH3] | 2 |
| CS/C=C/C[SiH3] | 3 |
| CS[C@H]1C[C@@H]1[SiH3] | 10 |

---

| isomer | energy |
|---|---|
| CO[C@H](C)[C@@H]1B[C@H](C)CC1 | 0 |
| C=C(BC(C)C)C(C)OC | 13 |
| CO[C@H]1C[C@]1(C)BC(C)C | 19 |